Addition, calculated (electronic energies, gas phase; relative to separate molecules; closed-shell steps only; machine-learned potential)

barrier, reaction energy in kcal/mol
C=CN(C)C.NCC=O>>CN(C)CCC(=O)CN  88.4 ± 0.8  -25.5 ± 0.6
C=CO.CC(=O)c1ccco1>>CC(=O)C1(/C=C\O)C=CCO1  53.1 ± 0.5  -2.1 ± 0.4
CC(=O)c1ccc(Cl)cc1.[SiH4]>>CC(=O)C1=CCC(Cl)=CC1[SiH3]  48.2 ± 0.8  1.2 ± 0.8
Br.C#CCC=O>>C=C(Br)CC=O  50.8 ± 0.4  -32.2 ± 0.5
C=CC(=C)C.COCC=O>>C=CC(=C)CC(O)COC  33.3 ± 0.4  -16.3 ± 0.4
BO.CC(=O)[SiH3]>>BOC(C)(O)[SiH3]  36.0 ± 0.4  -7.5 ± 0.4
C=CC(=C)OC.O=CCC(F)F>>C=CC(C)(OC)C(F)(F)CC=O  79.0 ± 2.2  -18.8 ± 0.8
CC(=O)C#N.CN(C)C>>CC([O-])=C=[NH+]CN(C)C  70.8 ± 0.6  21.3 ± 0.6
CC(=O)C(N)=O.Nc1ccccc1>>C[C@](O)(C(N)=O)[C@H]1C=CC=CC1=N  37.6 ± 0.9  9.9 ± 0.9
C#CC(N)=C=S.CC1C(N)=C1P>>C#C/C(N)=C(/[S-])[PH2]=C1C(=[NH2+])C1C  4.0 ± 0.8  -32.5 ± 0.8